Computed reactions, easiest found (gas phase, no zero-point energy; products apart; closed-shell steps only; from a machine-learned potential)

Reactant: C/C=C(\F)CCCC
Product: C=C(F)CC.C=CC
Barrier: 61.2 ± 0.6 kcal/mol
Reaction energy: +24.7 ± 0.6 kcal/mol

Reactant: C/C=C(\F)CCCC
Product: CC=C=CCCC.F
Barrier: 72.2 ± 0.6 kcal/mol
Reaction energy: +27.1 ± 0.6 kcal/mol

Reactant: C/C=C(\F)CCCC
Product: CCC1(F)CCCC1
Barrier: 94.5 ± 0.7 kcal/mol
Reaction energy: -16.7 ± 0.6 kcal/mol

Reactant: C/C=C(\F)CCCC
Product: CC[C@@]1(F)CC[C@@H]1C
Barrier: 102.8 ± 0.6 kcal/mol
Reaction energy: +0.9 ± 0.6 kcal/mol


Reactant: CCC[SiH](CO)ON
Product: CCC[Si](N)(O)CO
Barrier: 48.2 ± 0.6 kcal/mol
Reaction energy: -75.2 ± 0.6 kcal/mol

Reactant: CCC[SiH](CO)ON
Product: CCCO[SiH](N)CO
Barrier: 52.6 ± 2.1 kcal/mol
Reaction energy: -54.6 ± 0.6 kcal/mol

Reactant: CCC[SiH](CO)ON
Product: CCC[SiH](CO)NO
Barrier: 54.9 ± 0.6 kcal/mol
Reaction energy: +12.3 ± 0.6 kcal/mol

Reactant: CCC[SiH](CO)ON
Product: CCC[SiH](O)CON
Barrier: 60.5 ± 0.6 kcal/mol
Reaction energy: -6.3 ± 0.6 kcal/mol

Reactant: CCC[SiH](CO)ON
Product: CCC[Si](C)(O)ON
Barrier: 63.9 ± 0.6 kcal/mol
Reaction energy: -56.3 ± 0.6 kcal/mol

Reactant: CCC[SiH](CO)ON
Product: C=[Si](CCC)ON.O
Barrier: 75.0 ± 0.6 kcal/mol
Reaction energy: +27.1 ± 0.6 kcal/mol


Reactant: CCC(OC)OC(C)(C)O
Product: CC(C)=O.CCC(O)OC
Barrier: 45.5 ± 0.4 kcal/mol
Reaction energy: +7.5 ± 0.4 kcal/mol

Reactant: CCC(OC)OC(C)(C)O
Product: C.CCC(OC)OC(C)=O
Barrier: 79.9 ± 0.5 kcal/mol
Reaction energy: -4.5 ± 0.4 kcal/mol

Reactant: CCC(OC)OC(C)(C)O
Product: COC1CCC(C)(C)O1.O
Barrier: 92.7 ± 0.4 kcal/mol
Reaction energy: -0.2 ± 0.4 kcal/mol


Reactant: COCC(C)(C)C#N
Product: COC=C(C)C.[C-]#[NH+]
Barrier: 87.6 ± 0.6 kcal/mol
Reaction energy: +42.7 ± 0.6 kcal/mol

Reactant: COCC(C)(C)C#N
Product: C.CC(C)(C#N)C=O
Barrier: 88.7 ± 2.1 kcal/mol
Reaction energy: +1.5 ± 0.6 kcal/mol

Reactant: COCC(C)(C)C#N
Product: CC1(C)COCC1=N
Barrier: 95.8 ± 0.6 kcal/mol
Reaction energy: -0.8 ± 0.6 kcal/mol

Reactant: COCC(C)(C)C#N
Product: COCC1(C)CC1=N
Barrier: 113.0 ± 0.6 kcal/mol
Reaction energy: +38.2 ± 0.6 kcal/mol